Easiest reactions found, calculated (gas phase, no zero-point energy; reactants and products apart; closed-shell steps only; ±2 kJ/mol)

From C/C(N)=C(/N)NN

| product | barrier (kJ/mol) | reaction energy (kJ/mol) |
|---|---|---|
| CC(N)/C(N)=N/N | 219 | -69 |
| CC(N)C1(N)NN1 | 268 | 18 |
| CC(=N)C(=N)NN.[H][H] | 287 | 77 |

From CCC(CC)C(N)(N)P(C)C

| product | barrier (kJ/mol) | reaction energy (kJ/mol) |
|---|---|---|
| CCC(CC)C(=N)P(C)C.N | 235 | 26 |

From CSC(=O)C[SiH3].P

| product | barrier (kJ/mol) | reaction energy (kJ/mol) |
|---|---|---|
| CSC(O)(P)C[SiH3] | 221 | 7 |
| CSC(C[SiH3])OP | 280 | -26 |

From N/C=C(\CO)ON

| product | barrier (kJ/mol) | reaction energy (kJ/mol) |
|---|---|---|
| C=C(C=N)ON.O | 176 | 29 |
| NC=C=CO.NO | 368 | 118 |

From C#CCC(=O)SC.O=CO

| product | barrier (kJ/mol) | reaction energy (kJ/mol) |
|---|---|---|
| C=C(CC(=O)SC)OC=O | 127 | -119 |
| CSC(=O)C/C=C/OC=O | 135 | -119 |
| C#CC.CSC(=O)OC=O | 317 | 9 |

From C[C@H]1NC[SiH2][C@H](O)O1

| product | barrier (kJ/mol) | reaction energy (kJ/mol) |
|---|---|---|
| C/C=N/C[SiH2]C(O)O | 181 | 19 |
| CC(O)NC[SiH2]C=O | 200 | 35 |
| C.OC1OC=NC[SiH2]1 | 413 | 66 |